Substituent effects on [R]CS with 2-methoxybutadiene (addition), calculated (gas phase, no zero-point energy; relative to separate molecules; lowest routes found)

R = fluoromethyl: C=CC(=C)OC.FCCS → C=CC(C)(OC)SCCF

barrier, reaction energy (kcal/mol)
fluoro: 30.2 ± 0.6, -15.9 ± 0.6
trifluoromethoxy: 32.3 ± 0.9, -19.4 ± 0.9
mercapto: 35.2 ± 2.1, -16.1 ± 0.6
methylthio: 36.0 ± 0.7, -16.0 ± 0.7
fluoromethyl: 36.6 ± 0.7, -14.4 ± 0.7
dihydroxyboryl: 37.0 ± 0.8, -14.8 ± 0.8
amino: 37.7 ± 0.6, -15.2 ± 0.6
allyl: 37.9 ± 0.8, -17.0 ± 0.8